Lowest calculated barriers found (electronic energies, gas phase; products apart; from a machine-learned potential)

From CC1=C(Cl)/C(=C(\N)Cl)C1C
* CC1=C(Cl)C(=C=N)C1C.Cl, ΔE +26.4 ± 0.7 kcal/mol, barrier 43.2 ± 0.7 kcal/mol  (loss of hydrogen chloride)
* C[C@@H]1C(C(=N)Cl)=C(Cl)[C@@H]1C, ΔE -5.2 ± 0.7 kcal/mol, barrier 69.2 ± 0.7 kcal/mol  ([1,5] hydrogen shift)
* C[C@@H]1C(Cl)=C(C(=N)Cl)[C@H]1C, ΔE -6.0 ± 0.7 kcal/mol, barrier 70.0 ± 0.7 kcal/mol  ([1,5] hydrogen shift)
* C[C@@H]1[C@]2(C)[C@@H](Cl)[C@@]12C(=N)Cl, ΔE +11.9 ± 0.7 kcal/mol, barrier 75.6 ± 0.7 kcal/mol
* CC1=C(Cl)C(C(N)Cl)=C1C, ΔE +32.6 ± 0.7 kcal/mol, barrier 82.1 ± 0.7 kcal/mol  ([1,3] hydrogen shift)
* C[C@@]12C[C@@H]1C([C@H](N)Cl)=C2Cl, ΔE +20.6 ± 0.7 kcal/mol, barrier 84.9 ± 2.1 kcal/mol